Calculated reaction energies (gas phase, no zero-point energy; relative to separate molecules; closed-shell steps only; ±0.7 kcal/mol)

O=C(CO)COP(=O)(O)O

| product | reaction energy (kcal/mol) | kind |
|---|---|---|
| O=P1(O)OCC(O)(CO)O1 | 2 |  |
| O=P(O)(O)OC/C(O)=C/O | 7 |  |
| O=P(O)(O)O/C=C(\O)CO | 10 |  |
| O=P(O)(O)OC/C(O)=C\O | 10 |  |
| O=C(CO)C[OH+]P(=O)([O-])O | 30 | [1,3] hydrogen shift |
| O=P(O)(O)O/C=C(/O)CO | 14 | [1,3] hydrogen shift |

C1OCS[SiH2]1.CCCCC=N

| product | reaction energy (kcal/mol) | kind |
|---|---|---|
| CCC/C=C/NC[SiH2]SCO | -12 |  |

CC1=CCP1O.N/C=C(/O)PCl

| product | reaction energy (kcal/mol) | kind |
|---|---|---|
| C[C@@]1([C@@H](N)C(=O)PCl)CCP1O | -33 | addition |
| C=C1[C@@H]([C@H](N)[C@H](O)PCl)CP1O | -18 | addition |